Calculated reaction energies (gas phase, no zero-point energy; products apart; closed-shell steps only; machine-learned potential, ±3 kJ/mol)

NC/C(=[N:1]\CCF)[CH:2]1C[CH2:3]1 → NCC1=[CH:2]C[CH2:3][N:1]1CCF ([1,3] shift of a group): broken C2-C3; formed N1-C3; reaction energy -58 kJ/mol

NC/C(=N\[CH2:1][CH2:2][F:3])C1CC1 → NC/C(=N\[CH:1]=[CH2:2])C1CC1.[FH:3] (loss of hydrogen fluoride): broken C1-H4, C2-F3; formed F3-H4; reaction energy 43 kJ/mol

FCC/[N:3]=[C:2](\C[NH2:1])C1CC1 → FCC[NH:3][C:2]1(C2CC2)C[NH:1]1 (rearrangement): broken N1-H4; formed N1-C2, N3-H4; reaction energy 64 kJ/mol

N[CH2:1]/C(=N\[CH2:2][CH2:3]F)C1CC1 → F[CH3:3].N/[CH:1]=C(/N=[CH2:2])C1CC1 (loss of fluoromethane): broken C1-H4, C2-C3; formed C3-H4; reaction energy 88 kJ/mol

N[CH2:1]/C(C1CC1)=[N:2]\CCF → N/[CH:1]=C(\C1CC1)[NH:2]CCF ([1,3] hydrogen shift): broken C1-H3; formed N2-H3; reaction energy 8 kJ/mol


CC[CH2:1][C:2](C)(C)[CH2:3][Cl:4] → CC[CH2:1][CH2:3][C:2](C)(C)[Cl:4] (rearrangement): broken C1-C2, C3-Cl4; formed C1-C3, C2-Cl4; reaction energy -11 kJ/mol

CCC[C:1](C)([CH3:2])[CH2:3]Cl → CCC[C:1](C)=[CH2:2].Cl[CH3:3] (loss of chloromethane): broken C1-C3, C2-H4; formed C3-H4; reaction energy 105 kJ/mol


C[CH2:1][C:2]1(Cl)C[C:3]1=C=[C:4]=C=S → C/[CH:1]=[C:2](/Cl)C[C:3]#C[CH:4]=C=S (rearrangement): broken C1-H5, C2-C3; formed C4-H5; reaction energy -60 kJ/mol

C[CH2:1][C:2]1(Cl)C[C:3]1=C=[C:4]=C=S → C/[CH:1]=[C:2](\Cl)C[C:3]#C[CH:4]=C=S (rearrangement): broken C1-H5, C2-C3; formed C4-H5; reaction energy -66 kJ/mol

CC[C:1]1(Cl)C(=[C:3]=C=C=S)[CH2:2]1 → CC/[C:1](Cl)=C1/[CH2:2][C:3]1=C=C=S ([1,3] shift of a group): broken C1-C2; formed C2-C3; reaction energy 8 kJ/mol

C[CH2:1][C:2]1([Cl:3])CC1=C=C=C=S → C/[CH:1]=[C:2]1\CC1=C=C=C=S.[ClH:3] (loss of hydrogen chloride): broken C1-H4, C2-Cl3; formed Cl3-H4; reaction energy 102 kJ/mol

C[CH2:1][C:2]1(Cl)C[C:3]1=C=C=C=S → C/[CH:1]=[C:2](/Cl)C[CH:3]=C=C=C=S (rearrangement): broken C1-H4, C2-C3; formed C3-H4; reaction energy -58 kJ/mol

S=C=C=[C:4]=C1C[C:3]1(Cl)[CH2:2][CH3:1] → S=C=C=[CH:4]C1=[C:3](Cl)C1.[CH2:1]=[CH2:2] (loss of ethylene): broken C1-H5, C2-C3; formed C4-H5; reaction energy 166 kJ/mol